Lowest calculated barriers found (gas phase, no zero-point energy; products apart)

Reactions of CSCC(C)=C=CO
  C=C(C)/C=C/O.C=S   ΔE = +42 ± 2 kJ/mol   barrier 155 ± 2 kJ/mol
  CSC/C(C)=C/C=O   ΔE = -102 ± 2 kJ/mol   barrier 208 ± 2 kJ/mol  ([1,3] hydrogen shift)
  CSC/C(C)=C\C=O   ΔE = -101 ± 2 kJ/mol   barrier 208 ± 2 kJ/mol  ([1,3] hydrogen shift)
  C#CC(=C)CSC.O   ΔE = +67 ± 2 kJ/mol   barrier 321 ± 2 kJ/mol  (loss of water)
  C.CSCC#CC=O   ΔE = +65 ± 2 kJ/mol   barrier 356 ± 2 kJ/mol  (loss of methane)


Reactions of CC1(F)OS1
  C/C(F)=[O+]\[S-]   ΔE = +62 ± 2 kJ/mol   barrier 108 ± 1 kJ/mol  (ring opening)
  CSC(=O)F   ΔE = -171 ± 1 kJ/mol   barrier 201 ± 9 kJ/mol
  CC(=O)SF   ΔE = -78 ± 1 kJ/mol   barrier 238 ± 9 kJ/mol
  C=C(F)SO   ΔE = -3 ± 1 kJ/mol   barrier 283 ± 2 kJ/mol


Reactions of C[C@H]1C[C@@H]1C(N)=C=O
  CC1C=C(N)C(=O)C1   ΔE = -191 ± 2 kJ/mol   barrier 173 ± 2 kJ/mol  ([1,3] shift of a group)
  CC1CC=C(N)C1=O   ΔE = -191 ± 2 kJ/mol   barrier 179 ± 3 kJ/mol  ([1,3] shift of a group)
  C[C@H]1C[C@@H]1C(=N)C=O   ΔE = -55 ± 2 kJ/mol   barrier 318 ± 3 kJ/mol  ([1,3] hydrogen shift)
  CC1=CC1.NC#CO   ΔE = +323 ± 2 kJ/mol   barrier 361 ± 2 kJ/mol


Reactions of C=CC(C)=[N+]=C1[BH2-]S/C1=C/F
  BC1=N[C@](C)(C=C)[C@H](F)C1=S   ΔE = -21 ± 3 kJ/mol   barrier 126 ± 3 kJ/mol  ([3,4] sigmatropic shift)
  C=C/C(C)=N\C1=[BH-][SH+]/C1=C/F   ΔE = +62 ± 3 kJ/mol   barrier 129 ± 3 kJ/mol  ([1,2] hydrogen shift)
  BS/C(=C/F)C1=NC(C)=CC1   ΔE = -150 ± 3 kJ/mol   barrier 158 ± 9 kJ/mol
  C=C/C(C)=N/C1=C([C]F)[SH+][BH2-]1   ΔE = +195 ± 3 kJ/mol   barrier 309 ± 4 kJ/mol  ([1,3] hydrogen shift)


Reactions of FC1=CCC1=C=NS
  FC1=CC/C1=C/N=S   ΔE = +3 ± 9 kJ/mol   barrier 222 ± 2 kJ/mol  ([1,3] hydrogen shift)
  FC1=CC=C1/C=N/S   ΔE = +86 ± 2 kJ/mol   barrier 312 ± 2 kJ/mol  ([1,3] hydrogen shift)


Reactions of C=C1CC1(S)OC
  C=C(C)C(=S)OC   ΔE = -165 ± 2 kJ/mol   barrier 148 ± 9 kJ/mol
  C=C1CC1=S.CO   ΔE = +90 ± 2 kJ/mol   barrier 175 ± 2 kJ/mol  (loss of methanol)
  C=CCC(=S)OC   ΔE = -146 ± 2 kJ/mol   barrier 220 ± 2 kJ/mol
  C=O.CC1=C(S)C1   ΔE = +77 ± 2 kJ/mol   barrier 250 ± 2 kJ/mol  (loss of formaldehyde)
  CO[C@]12C[C@@]1(C)S2   ΔE = +9 ± 2 kJ/mol   barrier 265 ± 2 kJ/mol
  C=C1C=C1OC.S   ΔE = +142 ± 2 kJ/mol   barrier 293 ± 9 kJ/mol  (loss of hydrogen sulfide)